Calculated reactions (gas phase, electronic energies; relative to separate molecules; closed-shell steps only; machine-learned potential)

# COC(N)ON.O=C1ON=C1Cl
* COC(NC(=O)/C(Cl)=N\O)ON, activation energy 14.4 ± 0.9 kcal/mol
* CO[C@@H](N)ON[C@]1(Cl)NOC1=O, activation energy 28.7 ± 0.8 kcal/mol  (addition)
* CO[C@@H](N[C@@]1(O)ON=C1Cl)ON, activation energy 35.9 ± 0.9 kcal/mol  (addition)

# C=CC1SN1NC
* C=CC(S)/N=N/C, activation energy 18.5 ± 0.5 kcal/mol
* C=C/C=[N+](\[S-])NC, activation energy 33.9 ± 0.5 kcal/mol  (ring opening)
* C=CC1NS1.C=N, activation energy 56.6 ± 2.1 kcal/mol
* C=C[C-]1SN1[NH2+]C, activation energy 58.9 ± 0.5 kcal/mol  ([1,3] hydrogen shift)

# C=C=CC(C)(F)Cl
* C=C(Cl)/C=C(\C)F, activation energy 45.8 ± 0.5 kcal/mol  ([1,3] shift of a group)
* C#C/C=C(\C)F.Cl, activation energy 47.5 ± 0.5 kcal/mol  (loss of hydrogen chloride)
* C=C=CC(=C)F.Cl, activation energy 48.8 ± 0.5 kcal/mol  (loss of hydrogen chloride)
* C=C=C=C(C)F.Cl, activation energy 59.9 ± 0.6 kcal/mol  (loss of hydrogen chloride)
* C=C=CC(=C)Cl.F, activation energy 62.5 ± 0.5 kcal/mol  (loss of hydrogen fluoride)
* C#C/C=C(\C)Cl.F, activation energy 66.7 ± 0.6 kcal/mol  (loss of hydrogen fluoride)

# CC/C(F)=C(/C)F
* CC=C=C(C)F.F, activation energy 76.5 ± 0.5 kcal/mol  (loss of hydrogen fluoride)
* C=C=C(F)CC.F, activation energy 76.7 ± 0.5 kcal/mol  (loss of hydrogen fluoride)
* CC(F)C1(F)CC1, activation energy 85.2 ± 2.1 kcal/mol
* C=C(F)/C(F)=C\C.[H][H], activation energy 89.5 ± 0.5 kcal/mol  (loss of hydrogen)

# N=C=C1C(=O)NNC1=S
* N#Cc1c(S)[nH][nH]c1=O, activation energy 21.1 ± 0.6 kcal/mol  ([1,5] hydrogen shift)
* N#Cc1c(O)[nH][nH]c1=S, activation energy 28.6 ± 0.7 kcal/mol  ([1,5] hydrogen shift)
* N=C=C1C(=O)NN=C1S, activation energy 37.3 ± 0.6 kcal/mol  ([1,3] hydrogen shift)
* O=c1[nH][nH]c2sncc12, activation energy 58.7 ± 0.7 kcal/mol
* N=C=CC(=S)NN=C=O, activation energy 81.0 ± 0.6 kcal/mol

# C=C(O)C(C)=S.C=C=C1CC1S
* C#C[C@@]1([C@@](C)(O)C(C)=S)C[C@H]1S, activation energy 25.9 ± 0.8 kcal/mol  (addition)
* C#C[C@@]1([C@@](C)(S)C(=C)O)C[C@@H]1S, activation energy 30.8 ± 0.8 kcal/mol  (addition)
* C=C(O)[C@@]1(C)S[C@@]2(C[C@H]2S)C1=C, activation energy 32.4 ± 2.2 kcal/mol  ([2+2] cycloaddition)
* C=C=C1CC1SS/C(C)=C(/C)O, activation energy 33.9 ± 0.8 kcal/mol  (addition)

# CC(O)C1=C(O)C1
* C/C=C1\CC1=O.O, activation energy 34.8 ± 0.3 kcal/mol  (loss of water)
* CC(=C=O)C(C)O, activation energy 56.7 ± 0.3 kcal/mol
* C[C@@H](O)[C@@H]1CC1=O, activation energy 67.4 ± 0.3 kcal/mol
* C.O=C1C/C1=C\O, activation energy 67.5 ± 0.3 kcal/mol  (loss of methane)
* C=CC1=C(O)C1.O, activation energy 67.6 ± 0.3 kcal/mol  (loss of water)
* C/C=C1C=C\1O.O, activation energy 71.4 ± 0.3 kcal/mol  (loss of water)
* C/C=C1C=C/1O.O, activation energy 71.4 ± 0.3 kcal/mol  (loss of water)
* CC(O)C1=CC1=O.[H][H], activation energy 73.7 ± 0.3 kcal/mol  (loss of hydrogen)
* C.O=CC1=C(O)C1, activation energy 89.0 ± 0.4 kcal/mol  (loss of methane)

# C[C@@](C=O)(N=S)S[C@]1(C)CO1
* CC(C=O)=[N+]=S.CC1([S-])CO1, activation energy 25.9 ± 2.1 kcal/mol  (dissociation)
* CC(=S)OCS/N=C(/C)C=O, activation energy 33.1 ± 2.1 kcal/mol
* C=C(C=O)SC1(C)CO1.N=S, activation energy 46.8 ± 2.1 kcal/mol